Computed reactions and their energies (gas phase, no zero-point energy; relative to the pair in contact; products in contact; ±0.7 kcal/mol)

Reactant: C=[N+]([O-])[O-].NCCBr
Product: C=[N+]([O-])OCCN.[Br-]
Reaction energy: -16.5 kcal/mol

Reactant: C=[N+]([O-])[O-].NCCBr
Product: NCCC[N+](=O)[O-].[Br-]
Reaction energy: -43.5 kcal/mol

Reactant: C=[N+]([O-])[O-].NCCBr
Product: C=CN.C[N+](=O)[O-].[Br-]
Reaction energy: -29.4 kcal/mol